Calculated reactions, lowest barriers found (electronic energies, gas phase; reactants and products apart; closed-shell steps only; from a machine-learned potential)

# CC(N)CON(C)C

| product | reaction energy (kcal/mol) | barrier (kcal/mol) | kind |
|---|---|---|---|
| C=NC.CC(N)CO | -17.1 ± 0.6 | 59.5 ± 0.6 |  |
| C=CCON(C)C.N | 19.4 ± 0.6 | 71.3 ± 0.6 | loss of ammonia |
| C/C=C\ON(C)C.N | 14.4 ± 0.6 | 78.2 ± 0.6 | loss of ammonia |
| C.CN(C)OCC=N | 18.6 ± 0.6 | 94.1 ± 2.1 | loss of methane |

* * *

# C1[C@H]2NN[C@@H]1O2.NC1(O)CNN1

| product | reaction energy (kcal/mol) | barrier (kcal/mol) | kind |
|---|---|---|---|
| CC1NN=CO1.NNCC(N)=O | -59.3 ± 0.8 | 32.8 ± 0.9 |  |

* * *

# Nc1ccc(/C=C/B(O)O)cc1

| product | reaction energy (kcal/mol) | barrier (kcal/mol) | kind |
|---|---|---|---|
| Nc1ccc(CC2OB2O)cc1 | 35.8 ± 0.8 | 76.4 ± 0.8 |  |
| N=C1C=CC(/C=C/B(O)O)=CC1 | 26.8 ± 0.8 | 80.6 ± 0.8 | hydrogen shift |

* * *

# O=C(O)CNc1cccs1

| product | reaction energy (kcal/mol) | barrier (kcal/mol) | kind |
|---|---|---|---|
| O=C([O-])C/[NH+]=C1/CC=CS1 | 34.4 ± 0.7 | 43.6 ± 0.7 | hydrogen shift |
| [O-]/C(O)=C\[NH+]=C1/CC=CS1 | 27.3 ± 0.7 | 51.8 ± 0.7 | [1,4] hydrogen shift |
| OC1(O)CN=C2SC=CC21 | 20.8 ± 0.7 | 59.2 ± 0.7 |  |
| OC1(O)CN1c1cccs1 | 36.4 ± 0.7 | 61.4 ± 0.7 |  |
| O=C(O)CN=C=C/C=C\S | 38.6 ± 0.7 | 72.5 ± 0.7 |  |
| O=C1CN[C@H]2SC=C[C@@H]2O1 | 22.5 ± 0.7 | 73.4 ± 0.7 |  |
| OC(O)=CNc1cccs1 | 22.0 ± 0.7 | 73.7 ± 0.7 | [1,3] hydrogen shift |
| O=C(O)C/N=C1/CC=CS1 | 8.5 ± 0.7 | 76.7 ± 0.7 | [1,3] hydrogen shift |
| CNc1cccs1.O=C=O | -4.6 ± 0.7 | 78.3 ± 0.7 | loss of carbon dioxide |
| O=C(O)C/N=C1\C=CCS1 | 8.6 ± 0.7 | 102.4 ± 0.7 | [1,5] hydrogen shift |

* * *

# CC1CNC=C1NO

| product | reaction energy (kcal/mol) | barrier (kcal/mol) | kind |
|---|---|---|---|
| CC1CNC/C1=N/O | -11.9 ± 0.6 | 65.0 ± 0.6 | [1,3] hydrogen shift |
| C=[NH+][CH-]/C(=C/C)NO | 38.2 ± 0.6 | 69.4 ± 2.1 | ring opening |
| C.ONC1=CCN=C1 | 9.7 ± 0.6 | 78.8 ± 0.6 | loss of methane |

* * *

# N#CC1(N=C=S)COC1

| product | reaction energy (kcal/mol) | barrier (kcal/mol) | kind |
|---|---|---|---|
| N#CSN=C=C1COC1 | 38.9 ± 0.6 | 45.7 ± 0.7 | [3,3] sigmatropic shift |
| N#CC1=COC1.N#CS | 23.4 ± 0.6 | 50.9 ± 0.6 |  |
| N#CC(=S)N=C1COC1 | 15.6 ± 0.6 | 79.1 ± 0.6 | [1,3] shift of a group |